Computed reactions, easiest found (gas phase, electronic energies; closed-shell steps only)

Reactant: N#CC(=O)SC1=NOCC1
Product: N#C/C(O)=[S+]/C1=CCO[N-]1
Barrier: 260 ± 9 kJ/mol
Reaction energy: +204 ± 9 kJ/mol

Reactant: N#CC(=O)SC1=NOCC1
Product: N#CC(=O)SC1=CC[OH+][N-]1
Barrier: 304 ± 3 kJ/mol
Reaction energy: +223 ± 3 kJ/mol

Reactant: N#CC(=O)SC1=NOCC1
Product: C/C=C(\N=O)SC(=O)C#N
Barrier: 316 ± 3 kJ/mol
Reaction energy: +88 ± 3 kJ/mol

Reactant: N#CC(=O)SC1=NOCC1
Product: C=CC(N=O)SC(=O)C#N
Barrier: 342 ± 3 kJ/mol
Reaction energy: +117 ± 3 kJ/mol